Easiest reactions found, calculated (gas phase, electronic energies; reactants and products apart; closed-shell steps only)

product, barrier, reaction energy (kJ/mol)

**C=C1CS[SiH](C)CC1=O**
C=C(C)C(=O)C[Si](C)=S	218 ± 3	+21 ± 3
OC1=C2CC[SiH](C1)SC2	312 ± 3	+122 ± 3


**CC(F)/C=C/N.CC/C=C/PC**
C/C=C/[C@H](PC)[C@H](CN)[C@H](C)F	167 ± 4	-65 ± 4  (addition)
CC[C@H](CPC)[C@H](C=N)[C@H](C)F	173 ± 4	-84 ± 4  (addition)


**C#CC1C(=O)OC1=O**
C#CC=C=O.O=C=O	129 ± 1	-22 ± 1  (retro-[2+2] cycloaddition)


**C1=C2NCC2C1**
C=CC1=CCN1	96 ± 2	-148 ± 2  (ring opening)
C=CCC=C=N	123 ± 2	-172 ± 2


**C=C(BC)NO**
C=C=N.CBO	126 ± 2	-195 ± 2
CB/C(C)=[NH+]/[O-]	127 ± 2	-49 ± 2  ([1,4] hydrogen shift)
CBC(=N)CO	223 ± 2	-119 ± 2  ([1,3] shift of a group)
C=CNOBC	270 ± 2	-95 ± 2


**C/N=C(\S)Cl.CC(O)=C1CC1**
CNC(S)(Cl)C1(C(C)=O)CC1	99 ± 3	-165 ± 3  (addition)
C=N[C@](S)(Cl)[C@@](C)(O)C1CC1	145 ± 3	-98 ± 3  (addition)
C=C(O)C1(N(C)C(S)Cl)CC1	148 ± 3	-80 ± 3  (addition)
C=N[C@](S)(Cl)C1([C@H](C)O)CC1	175 ± 9	-93 ± 3  (addition)
CN[C@](S)(Cl)[C@@](C)(O)C1=CC1	219 ± 3	+20 ± 3  (addition)


**C=NNC(O)(C=O)CP**
CN=N.O=CC(=O)CP	221 ± 3	+72 ± 3
C=NN/C(O)=C/O.C=P	222 ± 3	+140 ± 3
C=N/N=C(/C=O)CP.O	224 ± 3	+22 ± 3  (loss of water)
C=NN[C@]1(CP)O[C@H]1O	238 ± 3	+64 ± 3
C=NN[C@]1(O)CP[C@H]1O	309 ± 3	+3 ± 3


**CC[C@H]1C[C@@H]1N=C=O**
CCC1C=NC(=O)C1	255 ± 2	-63 ± 2  ([1,3] shift of a group)
C/C=C\C/C=N\C=O	275 ± 9	+44 ± 2
C=C(/C=N\C=O)CC	280 ± 2	+31 ± 2
CC/C=C/C=N\C=O	280 ± 2	+24 ± 2
CCC1C=C1.N#CO	323 ± 2	+285 ± 2
CCC1=CC1.N#CO	323 ± 2	+271 ± 2
CCC1=CC1.N=C=O	381 ± 2	+168 ± 2  (loss of isocyanic acid)


**CC(C)(C)/[NH+]=C/C(N)=O**
CC(C)(C)/N=C/C(=[NH2+])O	54 ± 3	+36 ± 3  ([1,4] hydrogen shift)
CC1(C)C[NH+]1/C=C(/N)O	283 ± 3	+120 ± 3
CC(C)(C)[NH+]=C=C([NH3+])[O-]	300 ± 3	+212 ± 3  ([1,3] hydrogen shift)


**BNC(C)(CN)C(=O)CC**
BN/C(C)=C(\O)CC.C=N	189 ± 3	+147 ± 3
CC[C@]12C[C@@]1(CN)[NH2+][BH2-]O2	274 ± 3	+55 ± 3
BNC(C)(CN)/C(O)=C/C	327 ± 3	+57 ± 3  ([1,3] hydrogen shift)
BNC1(C)CNC1=O.CC	387 ± 3	+59 ± 3  (loss of ethane)


**CO/C(C)=C(/C)CC=O**
C=C1C[C@H](O)[C@@]1(C)OC	254 ± 2	+63 ± 2
COC1(C)OCC=C1C	261 ± 2	-32 ± 2
CO[C@]1(C)OC=C[C@H]1C	263 ± 2	-32 ± 2
C=C=C(C)OC.C=CO	292 ± 2	+185 ± 2
C=C1CCOC1(C)OC	301 ± 2	-17 ± 2


**C1=CCOCN=1.OC(O)(F)Cl**
C1=CCOCN=1.Cl.O=C(O)F	25 ± 3	-26 ± 3  (loss of hydrogen chloride)
N#CCCOCCl.O=C(O)F	69 ± 3	-277 ± 3